Computed reactant, transition state and product (gas phase, electronic energies; ±0.02 eV)

CN=C=C=C=NSBN → CN=C=C=CN1SB1N

Start (Å)
C -0.774 3.868 0.514
N -0.721 2.879 -0.545
C -0.963 1.690 -0.469
C -1.188 0.430 -0.509
C -1.344 -0.834 -0.516
N -1.617 -2.028 -0.553
S -0.575 -3.346 -0.275
B 1.078 -2.614 -0.103
N 2.163 -3.448 0.152
H -1.414 4.686 0.197
H -1.146 3.450 1.448
H 0.228 4.261 0.669
H 1.215 -1.441 -0.218
H 3.095 -3.089 0.245
H 2.097 -4.443 0.272

Saddle point (Å), 2.31 eV above the start
C -0.341 3.568 0.431
N 0.294 2.384 -0.118
C -0.188 1.256 -0.149
C -0.651 0.069 -0.168
C -0.747 -1.198 -0.565
N -1.597 -2.215 -0.411
S -0.880 -3.712 -0.982
B 0.409 -2.655 -0.413
N 1.451 -2.565 0.481
H -0.457 4.306 -0.360
H -1.317 3.348 0.865
H 0.304 3.996 1.196
H 0.233 -1.530 -1.252
H 1.821 -1.674 0.766
H 1.803 -3.358 0.986

Product (Å), -0.08 eV from the start
C 0.754 2.877 0.921
N 0.622 2.555 -0.493
C 0.216 1.444 -0.847
C -0.186 0.323 -1.290
C -0.665 -0.805 -1.795
N -1.192 -1.819 -0.995
S -0.716 -3.587 -1.292
B -0.535 -2.465 0.086
N -0.059 -2.229 1.355
H 0.034 3.656 1.170
H 0.588 2.013 1.566
H 1.750 3.277 1.097
H -0.744 -0.972 -2.863
H -0.125 -1.322 1.780
H 0.397 -2.930 1.909

Bond lengths, start to saddle to product (Å; atoms in order): B8-H13 1.19, 1.41, 3.31; C5-H13 2.65, 1.24, 1.08; N6-B8 2.80, 2.05, 1.42


C/C(N)=C(\C)CNP → C=C(C)C(C)=N.NP

Start (Å)
C -1.445 -2.142 0.864
C -0.567 -0.940 0.711
N 0.321 -0.762 1.781
C -0.624 -0.042 -0.292
C -1.558 -0.112 -1.464
C 0.287 1.156 -0.248
N 1.706 0.789 -0.354
P 2.904 1.998 -0.403
H -2.237 -2.182 0.125
H -0.856 -3.059 0.787
H -1.904 -2.132 1.853
H 0.495 -1.605 2.302
H 1.185 -0.311 1.511
H -1.001 -0.059 -2.403
H -2.148 -1.024 -1.488
H -2.252 0.733 -1.465
H 0.009 1.859 -1.041
H 0.174 1.686 0.703
H 1.859 0.065 -1.041
H 2.610 2.603 0.841
H 2.247 3.034 -1.127

Saddle point (Å), 1.77 eV above the start
C -1.663 -1.800 1.049
C -0.673 -0.697 0.783
N 0.330 -0.464 1.617
C -0.749 0.055 -0.406
C -1.570 -0.367 -1.598
C 0.139 1.151 -0.469
N 1.836 0.551 -0.305
P 3.127 1.694 -0.039
H -2.619 -1.614 0.564
H -1.277 -2.751 0.678
H -1.828 -1.905 2.121
H 0.268 -1.042 2.447
H 1.534 0.026 0.587
H -1.152 0.054 -2.513
H -1.597 -1.451 -1.729
H -2.609 -0.028 -1.542
H 0.173 1.727 -1.389
H 0.227 1.760 0.428
H 2.027 -0.101 -1.055
H 2.873 1.894 1.335
H 2.410 2.859 -0.414

Product (Å), 0.40 eV from the start
C -2.102 -1.349 1.074
C -0.862 -0.638 0.607
N 0.245 -0.634 1.250
C -0.952 0.104 -0.678
C -1.853 -0.444 -1.747
C -0.255 1.232 -0.836
N 2.984 0.171 -0.013
P 3.666 1.630 0.511
H -2.944 -0.658 1.116
H -2.371 -2.142 0.377
H -1.951 -1.786 2.059
H 0.149 -1.147 2.123
H 2.101 -0.133 0.387
H -1.795 0.170 -2.641
H -1.571 -1.464 -2.013
H -2.894 -0.471 -1.421
H -0.302 1.790 -1.762
H 0.374 1.612 -0.044
H 3.651 -0.580 -0.066
H 3.197 1.762 1.847
H 2.694 2.530 0.018

Bond lengths, start to saddle to product (Å; atoms in order): N3-H13 1.01, 1.66, 2.11; C6-N7 1.47, 1.81, 3.51; N7-H13 2.23, 1.08, 1.02


CCC/C(CC)=N/N → C.C=C(CCC)N=N (loss of methane)

Start (Å)
C -1.755 1.110 2.501
C -0.759 0.222 1.770
C -0.289 0.856 0.461
C 0.701 0.006 -0.280
C 0.199 -1.216 -0.999
C -0.137 -0.912 -2.461
N 1.924 0.387 -0.257
N 2.862 -0.432 -0.887
H -2.093 0.650 3.429
H -2.632 1.302 1.883
H -1.306 2.071 2.747
H -1.215 -0.751 1.568
H 0.111 0.035 2.401
H 0.177 1.819 0.670
H -1.159 1.040 -0.177
H -0.697 -1.579 -0.495
H 0.943 -2.012 -0.936
H 0.734 -0.546 -3.006
H -0.505 -1.801 -2.972
H -0.906 -0.143 -2.526
H 2.532 -0.829 -1.758
H 3.681 0.129 -1.064

Saddle point (Å), 3.19 eV above the start
C -1.815 1.177 2.748
C -0.878 0.233 2.011
C -0.386 0.828 0.694
C 0.536 -0.085 -0.060
C 0.109 -1.244 -0.684
C 0.697 -0.889 -3.018
N 1.795 0.354 -0.265
N 2.463 -0.429 -1.087
H -2.164 0.743 3.685
H -2.691 1.409 2.140
H -1.314 2.117 2.980
H -1.386 -0.713 1.810
H -0.016 -0.005 2.637
H 0.143 1.762 0.883
H -1.250 1.069 0.067
H -0.947 -1.467 -0.745
H 0.796 -2.059 -0.840
H 1.357 -0.352 -3.698
H 0.640 -1.941 -3.275
H -0.280 -0.425 -3.008
H 1.704 -0.750 -1.980
H 3.294 0.073 -1.387

Product (Å), 1.12 eV from the start
C -1.566 1.412 3.014
C -0.711 0.350 2.339
C -0.568 0.603 0.838
C 0.340 -0.383 0.170
C -0.050 -1.432 -0.554
C 0.732 -0.677 -4.078
N 1.721 -0.177 0.497
N 2.509 -0.462 -0.427
H -1.659 1.224 4.083
H -2.570 1.435 2.588
H -1.128 2.402 2.884
H -1.149 -0.638 2.488
H 0.282 0.326 2.790
H -0.173 1.611 0.685
H -1.546 0.561 0.359
H -1.099 -1.608 -0.743
H 0.674 -2.126 -0.952
H 1.196 -0.209 -4.941
H 0.599 -1.738 -4.272
H -0.238 -0.222 -3.897
H 1.361 -0.544 -3.202
H 3.452 -0.303 -0.054

Changing bonds at start, saddle and product (Å; atoms numbered as listed): C5-C6 1.53, 2.43, 3.69; N8-H21 1.01, 1.22, 3.00; C6-H21 2.76, 1.45, 1.09